Computed reactions, easiest found (gas phase, no zero-point energy; reactants and products apart; from a machine-learned potential)

**C/N=C\C(=O)F.CC1(S)SC1=S**
→ C=N[C@H](S[C@@H]1S[C@]1(C)S)C(=O)F: barrier 27.2 ± 0.9 kcal/mol; energy change -17.6 ± 0.8 kcal/mol
→ C=N[C@H](S[C@H]1S[C@@]1(C)S)C(=O)F: barrier 27.8 ± 0.9 kcal/mol; energy change -17.7 ± 0.8 kcal/mol
→ C=N[C@H](C(=O)F)[C@@]1(S)S[C@]1(C)S: barrier 32.7 ± 0.8 kcal/mol; energy change -20.5 ± 0.8 kcal/mol
**C=CNC1=NC1.N#CC(=O)C=O**
→ N#CC(O)(C=O)C/C=N\C1=NC1: barrier 25.7 ± 0.8 kcal/mol; energy change -18.8 ± 0.8 kcal/mol
→ N#CC(=O)C(O)C/C=N\C1=NC1: barrier 25.7 ± 0.8 kcal/mol; energy change -18.5 ± 0.8 kcal/mol
→ C=C/N=C1/CN1C(O)C(=O)C#N: barrier 28.5 ± 0.8 kcal/mol; energy change -13.5 ± 0.8 kcal/mol
→ CC(NC1=NC1)OC(=C=O)C#N: barrier 34.0 ± 0.8 kcal/mol; energy change -11.2 ± 0.8 kcal/mol
→ N=C(C/C=N\C1=NC1)C(=O)C=O: barrier 34.1 ± 0.8 kcal/mol; energy change -12.4 ± 0.8 kcal/mol
→ O=CC1=C=NC(NC2=NC2)CO1: barrier 38.0 ± 0.9 kcal/mol; energy change 24.3 ± 0.9 kcal/mol
→ C=CNC1(C(=N)C(=O)C=O)C=N1: barrier 39.3 ± 0.8 kcal/mol; energy change -9.3 ± 0.8 kcal/mol
→ C=CN(C1=NC1)C(O)C(=O)C#N: barrier 39.6 ± 0.8 kcal/mol; energy change -17.1 ± 0.8 kcal/mol
→ N#CC(=O)COC/C=N\C1=NC1: barrier 43.2 ± 0.8 kcal/mol; energy change -2.3 ± 0.8 kcal/mol
→ O=CC(=O)/C=N/C/C=N\C1=NC1: barrier 45.9 ± 0.8 kcal/mol; energy change -0.8 ± 0.8 kcal/mol
**N=C1CCC(Cl)OC1**
→ Cl.N=C1CC=COC1: barrier 43.1 ± 0.6 kcal/mol; energy change 19.4 ± 0.6 kcal/mol
→ NC1=COC(Cl)CC1: barrier 67.8 ± 0.6 kcal/mol; energy change 1.9 ± 0.6 kcal/mol
→ C=C(N)CCC(=O)Cl: barrier 71.6 ± 0.6 kcal/mol; energy change -5.9 ± 0.6 kcal/mol
→ N=C(CO)C/C=C/Cl: barrier 85.8 ± 0.6 kcal/mol; energy change 17.2 ± 0.6 kcal/mol
→ COC(Cl)CCC#N: barrier 100.5 ± 0.6 kcal/mol; energy change 1.1 ± 0.6 kcal/mol
→ CCC(Cl)OCC#N: barrier 104.1 ± 0.6 kcal/mol; energy change 5.7 ± 0.6 kcal/mol
**C=N[C@H](F)[C@H]1CP1**
→ C=N/C=C\CPF: barrier 43.6 ± 0.5 kcal/mol; energy change -18.3 ± 0.5 kcal/mol
→ C#[N+][CH-]C1CP1.F: barrier 55.8 ± 0.5 kcal/mol; energy change 42.5 ± 0.5 kcal/mol
→ C=NC(F)/C=C/P: barrier 57.6 ± 2.1 kcal/mol; energy change 5.9 ± 0.5 kcal/mol
→ C/N=C\F.C1=CP1: barrier 68.0 ± 0.5 kcal/mol; energy change 40.0 ± 0.5 kcal/mol